Calculated reaction path (gas phase, no zero-point energy; machine-learned potential, ±3 kJ/mol)

C=CC1CBC(=C)C=C1Br → C=CC1=C(Br)C=C(C)BC1 ([1,5] hydrogen shift)

Reactant (Å):
C -1.6 -3.0 -0.4
C -1.1 -2.0 0.3
C -0.3 -0.8 -0.3
C -1.2 0.5 -0.2
B -0.4 1.8 -0.3
C 1.1 1.8 0.1
C 1.9 2.9 0.1
C 1.7 0.5 0.5
C 1.0 -0.6 0.4
Br 1.9 -2.2 0.8
H -2.2 -3.7 0.1
H -1.5 -3.0 -1.5
H -1.3 -1.9 1.4
H -0.1 -1.1 -1.3
H -2.0 0.4 -0.9
H -1.6 0.5 0.8
H -0.9 2.8 -0.6
H 2.9 2.9 0.4
H 1.4 3.9 -0.2
H 2.7 0.5 0.9

Transition state (Å), 297 kJ/mol above it:
C -1.0 -2.2 -1.5
C -0.7 -1.9 -0.2
C -0.3 -0.6 0.3
C -1.3 0.5 0.5
B -0.6 1.9 0.6
C 0.9 1.8 0.5
C 1.3 1.5 -0.9
C 1.5 0.7 1.3
C 0.8 -0.5 1.2
Br 1.6 -2.0 1.9
H -1.4 -3.1 -1.8
H -0.8 -1.4 -2.2
H -0.9 -2.7 0.6
H 0.5 0.3 -0.8
H -2.1 0.5 -0.2
H -1.7 0.4 1.5
H -1.2 3.0 0.6
H 2.2 1.1 -1.1
H 0.8 2.1 -1.7
H 2.5 0.7 1.7

Product (Å), at -49 kJ/mol:
C -2.6 -2.3 0.6
C -1.3 -2.2 0.8
C -0.5 -1.0 0.4
C -1.1 0.1 -0.3
B -0.3 1.4 -0.7
C 1.2 1.3 -0.4
C 2.2 2.5 -0.7
C 1.7 0.2 0.3
C 0.8 -0.9 0.6
Br 1.8 -2.3 1.5
H -3.1 -3.2 0.9
H -3.2 -1.5 0.1
H -0.7 -3.0 1.2
H 2.2 2.6 -1.8
H -1.7 -0.2 -1.2
H -2.0 0.5 0.3
H -0.8 2.3 -1.3
H 3.2 2.3 -0.3
H 1.8 3.4 -0.2
H 2.7 0.2 0.6

Changing bonds at start, saddle and product (Å; atoms numbered as listed): C3–H14 1.10, 1.67, 5.02; C7–H14 4.69, 1.34, 1.09


C=C(C)C(Br)(CC)OC → Br.C=C(C)/C(=C\C)OC (loss of hydrogen bromide)

Reactant (Å):
C 2.0 -0.5 -0.7
C 0.9 0.2 -1.0
C 0.7 0.8 -2.3
C -0.3 0.1 -0.1
Br -1.0 2.0 0.2
C -0.1 -0.5 1.3
C 0.8 0.3 2.2
O -1.3 -0.6 -0.8
C -2.6 -0.8 -0.2
H 2.8 -0.5 -1.4
H 2.2 -1.0 0.2
H 1.5 0.6 -3.0
H 0.6 1.9 -2.2
H -0.3 0.5 -2.8
H 0.3 -1.5 1.2
H -1.1 -0.6 1.8
H 1.8 0.5 1.8
H 0.4 1.2 2.6
H 1.0 -0.3 3.1
H -2.5 -1.6 0.6
H -2.9 0.1 0.3
H -3.2 -1.1 -1.0

Transition state (Å), 108 kJ/mol above it:
C 2.2 -0.0 -0.7
C 0.9 0.2 -1.0
C 0.5 1.1 -2.1
C -0.1 -0.4 -0.2
Br -1.9 2.3 0.7
C -0.2 -0.4 1.3
C 1.0 -0.1 2.1
O -1.1 -0.7 -0.9
C -2.4 -1.2 -0.3
H 3.0 0.3 -1.3
H 2.5 -0.7 0.1
H 1.3 1.6 -2.6
H -0.2 1.9 -1.8
H -0.1 0.5 -2.9
H -0.8 -1.3 1.6
H -0.9 0.5 1.4
H 1.7 -1.0 2.1
H 1.5 0.8 1.8
H 0.7 0.0 3.2
H -2.2 -2.1 0.3
H -2.7 -0.3 0.3
H -3.1 -1.3 -1.1

Product (Å), at 51 kJ/mol:
C 2.2 -0.1 -0.8
C 0.9 0.2 -1.0
C 0.5 1.2 -2.0
C -0.1 -0.5 -0.2
Br -1.9 2.6 1.1
C -0.1 -0.6 1.2
C 1.0 -0.1 2.1
O -1.1 -0.9 -1.0
C -2.3 -1.5 -0.4
H 3.0 0.4 -1.4
H 2.5 -0.8 -0.0
H 1.3 1.6 -2.5
H -0.2 1.9 -1.6
H -0.1 0.6 -2.8
H -0.9 -1.1 1.6
H -1.2 1.3 1.0
H 1.6 -0.9 2.4
H 1.6 0.7 1.7
H 0.5 0.3 3.0
H -2.0 -2.4 0.1
H -2.7 -0.8 0.4
H -3.0 -1.7 -1.2

Changing bonds at start, saddle and product (Å; atoms numbered as listed): C4–Br5 2.04, 3.28, 3.73; C6–H16 1.09, 1.15, 2.20; Br5–H16 3.04, 2.15, 1.43